Calculated barriers (electronic energies, gas phase; relative to separate molecules; closed-shell steps only; machine-learned potential)

**C=CC(C)(N)N.O=C1SC=NOS1=O**
- C=CC(C)(N)NC1NOS(=O)C(=O)S1: Ea = 44 ± 1 kcal/mol  (addition)

**CC1=CC(F)C12CC2**
- CC(/C=C/F)=C1CC1: Ea = 39 ± 1 kcal/mol  (ring opening)
- CCC1=C(F)C=C1C: Ea = 73 ± 1 kcal/mol
- CC1=CC=C1CCF: Ea = 93 ± 1 kcal/mol
- C=CC1=C(C)CC1F: Ea = 113 ± 2 kcal/mol

**CC#CC1(N)CS1**
- CC#CC(=N)CS: Ea = 21 ± 1 kcal/mol
- CC#C/C(N)=C\S: Ea = 39 ± 1 kcal/mol
- C=C=C=C(N)CS: Ea = 41 ± 1 kcal/mol

**C/C=N/C(C)=C(/C)CCN**
- CC1=N[C@@H](C)[C@@]1(C)CCN: Ea = 39 ± 1 kcal/mol  (ring closure (ring of 4))
- CC1=C(C)NC(C)NCC1: Ea = 45 ± 1 kcal/mol

**CC1C(=S)N1CCP(C)Cl**
- CC(C=S)/N=C/CP(C)Cl: Ea = 52 ± 1 kcal/mol
- C/C(C=S)=N/CCP(C)Cl: Ea = 62 ± 2 kcal/mol
- C/C(C=S)=N\CCP(C)Cl: Ea = 70 ± 2 kcal/mol

**CC1(O)C=CO1.CN(C)C(=N)F**
- C/N=C(\F)N[C@@H]1O[C@@](C)(O)[C@@H]1C: Ea = 82 ± 1 kcal/mol

**C=COC1N=NC(=C)C1=O**
- C=C1C(=O)C=NN1CC=O: Ea = 32 ± 1 kcal/mol  ([3,3] sigmatropic shift)
- C=C1N=NC=C1OCC=O: Ea = 42 ± 1 kcal/mol  ([3,3] sigmatropic shift)
- C=C1NN=CC1=O.C=C=O: Ea = 55 ± 1 kcal/mol  (loss of ketene)
- C=COC1=C([O-])C(=C)N=[NH+]1: Ea = 55 ± 1 kcal/mol  ([1,2] hydrogen shift)
- C=C1OC2=C(C)N=NC2O1: Ea = 85 ± 1 kcal/mol

**C1=CC2=CC2O1**
- O=CC=C1C=C1: Ea = 9 ± 1 kcal/mol  (ring opening)
- C1=C=COCC=1: Ea = 72 ± 1 kcal/mol

**COC(O)(CO)SC**
- COC(=O)CO.CS: Ea = 40 ± 1 kcal/mol  (loss of methanethiol)
- CO.CSC(=O)CO: Ea = 42 ± 1 kcal/mol  (loss of methanol)
- CO/C(=C\O)SC.O: Ea = 68 ± 1 kcal/mol  (loss of water)
- CO.CS/C(O)=C/O: Ea = 72 ± 1 kcal/mol  (loss of methanol)

**C#C[C@@H]1C=C([C@@H](N)S)C1**
- C#C[C@@H]1C=C([C@@H]([NH3+])[S-])C1: Ea = 32 ± 1 kcal/mol  ([1,3] hydrogen shift)

**CC1(Br)COC(=O)O1**
- CC(=O)COC(=O)Br: Ea = 43 ± 1 kcal/mol
- Br.C=C1COC(=O)O1: Ea = 44 ± 1 kcal/mol  (loss of hydrogen bromide)
- Br.Cc1coc(=O)o1: Ea = 44 ± 1 kcal/mol  (loss of hydrogen bromide)
- C=C(Br)COC(=O)O: Ea = 74 ± 1 kcal/mol
- CC(Br)(C=O)OC=O: Ea = 95 ± 1 kcal/mol

**C=CC1=CN1F**
- C=CC1(F)C=N1: Ea = 11 ± 1 kcal/mol  ([1,3] shift of a group)
- C=CC1=NC1F: Ea = 11 ± 1 kcal/mol  ([1,3] shift of a group)